Calculated relative energies of isomers, kcal/mol (gas phase, no zero-point energy; best shapes found; machine-learned potential, ±0.6 kcal/mol)

| isomer | energy |
|---|---|
| C=C(S)C(=C)C=N | 0.0 |
| C=C1C(=S)CC1N | 5.3 |
| C[C@@]12N[C@@H]1CC2=S | 14.5 |
| C=C1C([S-])=CC1[NH3+] | 39.0 |

---

| isomer | energy |
|---|---|
| CC[C@@H]1[C@@H]2CC[C@H]1NC2 | 0.0 |
| CCC1=CCCC1CN | 2.7 |
| CC[C@@]12CCC[C@@H]1CN2 | 10.0 |
| CC[C@@H]1[C@@H]2CC[C@]12CN | 32.8 |